Calculated reaction energies (gas phase, no zero-point energy; reactants and products apart; closed-shell steps only)

**C=C[C@]12C[C@H]1O2.[S-]c1c[nH+]oc1**

| product | reaction energy (kcal/mol) | kind |
|---|---|---|
| C/C=C1\CC(Sc2cnoc2)O1 | -98 ± 1 |  |
| C[C@@H]([C@H]1ON=CC1=S)[C@]12C[C@H]1O2 | -49 ± 1 | addition |
| C=C[C@]12C[C@H]1O2.Sc1cnoc1 | -34 ± 1 | hydrogen shift, carried by another molecule |

---

**C/N=C(\C)C(=O)C(C)C(C)=N**

| product | reaction energy (kcal/mol) | kind |
|---|---|---|
| CNC1(C)NC(C)=C(C)C1=O | -16 ± 1 |  |
| C/C=C(O)\C(C)=N\C.C=C=N | 43 ± 1 |  |
| C=[N+]1[C-](C)[C@]1(O)[C@@H](C)C(C)=N | 64 ± 1 |  |

---

**C=C=C(NC)/C(N)=C\C#CC**

| product | reaction energy (kcal/mol) | kind |
|---|---|---|
| C=C1C(C)=C=CC(N)=C1NC | -8 ± 2 | ring closure (ring of 6) |
| C=C=C([N-]C)C(=[NH2+])CC#CC | 29 ± 2 | [1,4] hydrogen shift |
| C=C1[C@]2(NC)C(C)=C=C[C@]12N | 49 ± 2 |  |

---

**CC(Cl)C1=NC1**

| product | reaction energy (kcal/mol) | kind |
|---|---|---|
| CC1N=C1CCl | 0 ± 1 |  |
| CC(Cl)CC#N | -43 ± 1 |  |
| C=CC1=NC1.Cl | 16 ± 1 | loss of hydrogen chloride |
| C[C@H]1N2C[C@@]12Cl | 12 ± 1 |  |
| C/C=C1C=N\1.Cl | 29 ± 1 | loss of hydrogen chloride |
| C/C=C1C=N/1.Cl | 29 ± 1 | loss of hydrogen chloride |
| [CH2-][N+]#CC(C)Cl | 9 ± 1 | ring opening |
| ClCCC1=NC1 | -1 ± 1 |  |

---

**C=C(OCC)C(O)CN**

| product | reaction energy (kcal/mol) | kind |
|---|---|---|
| C=C.CC(=O)C(O)CN | 7 ± 1 | loss of ethylene |
| C=N.CCO/C(C)=C\O | 25 ± 1 |  |
| C=C(O)C(O)CNCC | -4 ± 1 |  |
| C#CC(O)CN.CCO | 37 ± 1 | loss of ethanol |
| C=COCC.NCC=O | 19 ± 1 |  |
| C=C(C=O)OCC.CN | 18 ± 1 | loss of methylamine |

---

**C=C1N=CCNC1=C**

| product | reaction energy (kcal/mol) | kind |
|---|---|---|
| C=C1NC=CN=C1C | -16 ± 1 | [1,5] hydrogen shift |
| C=C1[N-]C2C[NH+]=C1C2 | 67 ± 2 | ring closure (ring of 5) |
| C=C1N2CC=NC12C | 19 ± 1 |  |